Calculated barriers (gas phase, no zero-point energy; relative to separate molecules; closed-shell steps only)

C=C(OC)[N:1]1[CH2:2][CH2:3]1>>C=C(OC)/[N:1]=[CH:3]/[CH3:2]
broken N1-C2, C3-H4; formed C2-H4
Ea = 52 ± 2 kcal/mol

COC(=[CH2:1])[N:2]1C[CH2:3]1>>COC1=[N:2]C[CH2:3][CH2:1]1
broken N2-C3; formed C1-C3
Ea = 53 ± 2 kcal/mol

C=[C:1]([O:2]C)[N:3]1C[CH2:4]1>>C=[C:1]=[N:3]C[CH2:4][O:2]C
broken C1-O2, N3-C4; formed O2-C4
Ea = 57 ± 2 kcal/mol

C=C(OC)[N:1]1[CH2:2][CH2:3]1>>C=C(OC)[NH:1][CH:2]=[CH2:3]
broken N1-C3, C2-H4; formed N1-H4
Ea = 58 ± 1 kcal/mol

COC(=[CH2:1])[N:2]1CC1>>COC(=[CH-:1])[NH+:2]1CC1
broken C1-H3; formed N2-H3
Ea = 72 ± 1 kcal/mol

CC/[C:2](P)=[N:3]/P.CC1OC[PH:1]O1>>CC[C@:2](P)([P:1]1CO[C@H](C)O1)[NH:3]P
broken P1-H4; formed P1-C2, H4-N3
Ea = 43 ± 2 kcal/mol

C/C=C1\C=C[CH2:1]C[N:2]1C>>C/C=C1\[CH-]C=[CH:1]C[NH+:2]1C
broken C1-H3; formed N2-H3
Ea = 62 ± 1 kcal/mol

CN1C[CH2:2]C=C/C1=[CH:1]\C>>CN1C[CH:2]=CC=C1[CH2:1]C
broken C2-H3; formed C1-H3
Ea = 75 ± 1 kcal/mol

CN1CC[CH:2]=C/C1=[CH:1]\C>>CN1CC[C@H:2]2C=C1[C@@H:1]2C
formed C1-C2
Ea = 88 ± 1 kcal/mol

C/C=C1\C=CC[CH2:1][N:2]1[CH3:3]>>C/C=C(\C=C/C[CH3:1])[N:2]=[CH2:3]
broken C1-N2, C3-H4; formed C1-H4
Ea = 119 ± 1 kcal/mol

CC[C:1](=O)[S:2][CH2:3][Cl:4]>>CC[C:1](=O)[Cl:4].[S:2]=[CH2:3]
broken C1-S2, C3-Cl4; formed C1-Cl4
Ea = 48 ± 1 kcal/mol

CCC(=[O:1])[S:2][CH2:3]Cl>>CCC([O:1][CH2:3]Cl)=[S:2]
broken S2-C3; formed O1-C3
Ea = 63 ± 1 kcal/mol

C[CH2:1][C:2](=O)[S:3]CCl>>C[CH:1]=[C:2]=O.ClC[SH:3]
broken C1-H4, C2-S3; formed S3-H4
Ea = 69 ± 1 kcal/mol

C[CH2:1]C(SCCl)=[O:2]>>C/[CH:1]=C(\SCCl)[OH:2]
broken C1-H3; formed O2-H3
Ea = 72 ± 1 kcal/mol

O=[C:3]([CH2:2][CH3:1])[S:4]CCl>>O=[C:3]([CH3:1])[CH2:2][S:4]CCl
broken C1-C2, C3-S4; formed C1-C3, C2-S4
Ea = 101 ± 1 kcal/mol

C[C@@H]1CC[C@H:1](C=[S:2])[P:3]1[NH2:4]>>CC(CC/[CH:1]=C/[SH:2])[P:3]=[NH:4]
broken C1-P3, N4-H5; formed S2-H5
Ea = 34 ± 1 kcal/mol

C[C@@H]1CC[C@H:1](C=[S:2])P1[NH2:3]>>CC1CC/[C:1](=C/[SH:2])P1[NH2:3]
broken C1-H4, N3-H5; formed S2-H5, N3-H4
Ea = 43 ± 1 kcal/mol

C[C@@H]1CC[C@H:1]([CH:2]=S)[P:3]1N>>CC(CC[CH:1]=[C:2]=S)[PH:3]N
broken C1-P3, C2-H4; formed P3-H4
Ea = 48 ± 1 kcal/mol

C[C@@H]1CC[C@H:1](C=S)[P:2]1[NH2:3]>>CC(CC[CH2:1]C=S)[P:2]=[NH:3]
broken C1-P2, N3-H4; formed C1-H4
Ea = 80 ± 1 kcal/mol

FC(Cl)(Cl)C1C[N:2]2[O:3][N:4]12.FC1=[C:1]=[PH]=C1Cl>>FC1=C(Cl)P/[C:1]1=[N:2]/CC(C(F)(Cl)Cl)[N:4]=[O:3]
broken N2-O3, N2-N4; formed C1-N2
Ea = 14 ± 1 kcal/mol

FC(Cl)(Cl)C1C[N:3]2[O:4][N:5]12.FC1=[C:1]=[PH:2]=C1Cl>>FC(C(Cl)=[PH:2])=[C:1]=[N:3]CC(C(F)(Cl)Cl)[N:5]=[O:4]
broken C1-P2, N3-O4, N3-N5; formed C1-N3
Ea = 24 ± 1 kcal/mol

FC(Cl)(Cl)C1C[N:3]2[O:4][N:5]12.FC1=[C:1]=[PH:2]=C1Cl>>FC(C(Cl)=[PH:2])=[C:1]=[N:5]C(C[N:3]=[O:4])C(F)(Cl)Cl
broken C1-P2, N3-N5, O4-N5; formed C1-N5
Ea = 24 ± 1 kcal/mol